Computed reactions, easiest found (gas phase, electronic energies; relative to separate molecules; from a machine-learned potential, ±4 kJ/mol)

# CS(=O)(=O)C1=CC(=O)NC1=O.F
1. CS(=O)(O)=C1C(=O)NC(=O)C1F; energy change 77 kJ/mol; barrier 114 kJ/mol  (addition)
2. CS(=O)(=O)[C@@H]1C(=O)NC(=O)[C@H]1F; energy change -51 kJ/mol; barrier 210 kJ/mol  (addition)
3. CS(=O)(=O)C1(F)CC(=O)NC1=O; energy change -56 kJ/mol; barrier 217 kJ/mol  (addition)

---

# C#CCN=C=N.CC(=O)O
1. C#CC/N=C(/N)OC(C)=O; energy change -62 kJ/mol; barrier 52 kJ/mol  (addition)